Reactions found by calculation (gas phase, electronic energies; reactants and products apart; closed-shell steps only)

CC(C)(C)[CH2:1]F.[CH2:2]=[PH:3] → CC(C)(C)[CH:1](F)[PH:3][CH3:2] (addition): broken C1–H4; formed C1–P3, H4–C2; barrier 46.6 ± 2.1 kcal/mol, ΔE = -27.3 ± 0.6 kcal/mol

CC(C)(C)[CH2:1][F:2].[CH2:3]=[PH:4] → CC(C)(C)[CH2:1][CH2:3][PH:4][F:2] (two become one): broken C1–F2; formed C1–C3, F2–P4; barrier 54.4 ± 0.6 kcal/mol, ΔE = -47.4 ± 0.6 kcal/mol

C=[PH:3].CC(C)(C)[CH2:1][F:2] → C=[PH:3]([CH2:1]C(C)(C)C)[F:2] (two become one): broken C1–F2; formed C1–P3, F2–P3; barrier 70.0 ± 0.6 kcal/mol, ΔE = -30.3 ± 0.6 kcal/mol

CC(C)(CF)[CH3:1].[CH2:2]=[PH:3] → CC(C)(CF)[CH2:1][PH:3][CH3:2] (addition): broken C1–H4; formed C1–P3, H4–C2; barrier 72.7 ± 0.6 kcal/mol, ΔE = -26.9 ± 0.6 kcal/mol

C=[PH:2].CC(C)(CF)[CH3:1] → C=[P:2][CH2:1]C(C)(C)CF.[H:3][H:4] (exchange): broken C1–H3, P2–H4; formed C1–P2, H3–H4; barrier 82.6 ± 0.6 kcal/mol, ΔE = 10.0 ± 0.6 kcal/mol

CCC(C)(O)/[C:1](C)=C/[NH:2]C → CC[C@](C)(O)[C@H:1](C)/C=[N:2]/C ([1,3] hydrogen shift): broken N2–H3; formed C1–H3; barrier 65.6 ± 0.7 kcal/mol, ΔE = -5.7 ± 0.7 kcal/mol

CC[C:1](/C(C)=C/NC)([CH3:2])[OH:3] → CC[C:1](/C(C)=C/NC)=[O:3].[CH4:2] (loss of methane): broken C1–C2, O3–H4; formed C2–H4; barrier 80.8 ± 0.7 kcal/mol, ΔE = 0.7 ± 0.7 kcal/mol

CN/C=C(\C)[C:2](O)([CH2:1]C)[CH3:3] → CN/C=C(\C)[C:2](O)=[CH2:3].C[CH3:1] (loss of ethane): broken C1–C2, C3–H4; formed C1–H4; barrier 108.7 ± 2.2 kcal/mol, ΔE = 16.8 ± 0.7 kcal/mol